Hydrogen transfer between molecules, calculated reaction energy and barrier (gas phase, electronic energies; relative to the pair in contact; products in contact; ±4 kJ/mol)

reaction energy, barrier in kJ/mol
- CSC(=O)Cc1ccc(C#N)cc1.[C-]#N → C#N.CS/C([O-])=C/c1ccc(C#N)cc1: -44, 23
- CSC(=O)CC(C)(C)C.[OH-] → O.[CH2-]SC(=O)CC(C)(C)C: 4, 24
- CSC(=O)Cc1ccco1.[C-]#N → C#N.CS/C([O-])=C/c1ccco1: -34, 37
- C=C[O-].COc1ccc(CC(=O)SC)cc1 → CC=O.COc1ccc(/C=C(\[O-])SC)cc1: -69, 38
- C=CCC(=O)SC.C=C[O-] → C=[C-]CC(=O)SC.CC=O: 126, 134